Loss of carbon dioxide, calculated barrier and reaction energy (gas phase, no zero-point energy; products apart; closed-shell steps only; ±0.6 kcal/mol)

barrier, reaction energy in kcal/mol
O=C(O)CC(Cl)CC(F)(F)F>>CC(Cl)CC(F)(F)F.O=C=O  79.0  -6.8
O=C(O)C(Cl)CO>>O=C=O.OCCCl  77.5  -7.3
CC(C)C(Cl)CCC(=O)O>>CCC(Cl)C(C)C.O=C=O  82.9  -4.5
C#CC(Cl)CC(=O)O>>C#CC(C)Cl.O=C=O  76.2  -6.6
COC(=O)CC(Cl)C(=O)O>>COC(=O)CCCl.O=C=O  79.5  -7.1
O=C(O)OC1=C=NCO1>>O=C1C=NCO1.O=C=O  3.8  -85.8
O=CC(Cl)CCC(=O)O>>CCC(Cl)C=O.O=C=O  77.3  -4.7
O=C1CSC(=O)O1>>O=C1CS1.O=C=O  43.1  +17.2
CC1=COC(C)(C)C1OC=O>>CC1=CC(C)(C)OC1.O=C=O  46.4  -13.2
O=C(O)CC(Cl)Br>>CC(Cl)Br.O=C=O  79.2  -7.3
C=C(C)CC(Cl)C(=O)O>>C=C(C)CCCl.O=C=O  76.0  -7.8
O=CCC(Cl)CC(=O)O>>CC(Cl)CC=O.O=C=O  76.5  -6.2